Isomers by computed energy, kcal/mol (gas phase, electronic energies; best shapes found)

CCO/C=C/CCO  0.0
CCO/C=C\CCO  0.1 ± 0.3
CCOC/C=C/CO  5.3 ± 0.3
CCOCC1CCO1  11.7 ± 0.3

CC(C)C=[NH2+]  0.0
C[C@@H]1[NH2+][C@H]1C  10.3 ± 0.3
C/C=C/[NH2+]C  11.4 ± 0.3
C[C+](C)CN  34.7 ± 0.3

C=C(C)C(F)=C=CN=C=O  0.0
C=CCC(F)=C=CN=C=O  5.5 ± 0.7
C[C@@H]1C[C@@]1(F)C#CN=C=O  14.7 ± 0.7
CC1CC(=O)N=C=C=C1F  17.8 ± 0.7
CC1CC1=C=C=NC(=O)F  26.4 ± 0.7
C[C@@H]1[C@H]2C(=C=NC=O)[C@]12F  55.6 ± 0.7

C=CC(=N)C(C)NC(C)=S  0.0
C=CC(=N)C(C)/N=C(/C)S  13.4 ± 0.7
C=CC(=[NH2+])C(C)/N=C(/C)[S-]  21.1 ± 0.7
C/C=N/C(C)(S)CC=C=N  25.4 ± 0.7
C/C(S)=N/[C@@H](C)C1=N[C@H]1C  35.5 ± 0.7